Isomers, calculated energies in kJ/mol (gas phase, electronic energies; best shapes found)

| isomer | energy |
|---|---|
| C[C@@H]1C(=O)[C@H]2CC[C@@H]1C2 | 0 |
| C[C@H]1C=CC[C@@H](C)C1=O | 29 ± 2 |
| C/C=C/C=C\C(C)C=O | 130 ± 2 |
| C=CC/C=C\C(C)C=O | 158 ± 2 |

| isomer | energy |
|---|---|
| CCC(=O)OCC=S | 0 |
| C/C=C1/OCC(S)O1 | 68 ± 2 |
| C/C=C(\O)OCC=S | 114 ± 2 |

| isomer | energy |
|---|---|
| CC1=CC(Cl)CC(=S)S1 | 0 |
| CC1=C[CH-]CC2(Cl)S[S+]12 | 124 ± 3 |
| C/C(S)=C/C(Cl)C=C=S | 129 ± 3 |
| CC1=[S+]C([S-])=CC(Cl)C1 | 135 ± 3 |
| CC1=[S+]C([S-])CC(Cl)=C1 | 156 ± 9 |
| C/C([S-])=C/C(Cl)CC#[S+] | 288 ± 9 |

| isomer | energy |
|---|---|
| C=NCNC(=O)ON | 0 |
| NOC1=NCNCO1 | 29 ± 2 |
| C1NCOC2(N1)NO2 | 94 ± 2 |
| OCNC/N=C1\NO1 | 173 ± 2 |